[R]c1ccccc1 with ozone ([3+2] cycloaddition): calculated barriers against R (gas phase, no zero-point energy; relative to separate molecules; lowest routes found; machine-learned potential, ±0.5 kcal/mol)

R = carboxy: O=C(O)c1ccccc1.O=[O+][O-] → O=C(O)C1=C[C@H]2OOO[C@H]2C=C1

| R | barrier relative to R = H (kcal/mol) | reaction energy (kcal/mol) |
|---|---|---|
| propargyl | 1.6 | -23.0 |
| carboxy | 1.0 | -20.7 |
| bromo | 0.3 | -21.1 |
| methoxy | -2.8 | -25.1 |
| phenyl | -0.4 | -21.8 |
| acetoxy | -0.1 | -21.9 |
| allyl | 0.9 | -23.0 |
| H | 0.0 | -21.6 |
(R = H: 13.1 kcal/mol)